Substituent effects on [R]CC(=O)OC=C, calculated (electronic energies, gas phase; closed-shell steps only; lowest routes found; ±0.5 kcal/mol)

R = dihydroxyboryl: C=COC(=O)CB(O)O → C=CO.O=C=CB(O)O

barrier, kcal/mol
C=COC(=O)Cc1ccc(F)cc1 → C=CO.O=C=Cc1ccc(F)cc1: 75
C=COC(=O)CC(=O)O → C=CO.O=C=CC(=O)O: 70
C=CCCC(=O)OC=C → C=CCC=C=O.C=CO: 76
C=COC(=O)CC=O → C=CO.O=C=CC=O: 69
C=COC(=O)CC → C=CO.CC=C=O: 74
C=COC(C)=O → C=C=O.C=CO: 73
C=COC(=O)CB(O)O → C=CO.O=C=CB(O)O: 73
C=COC(=O)CC(F)F → C=CO.O=C=CC(F)F: 75
C=COC(=O)CBr → C=CO.O=C=CBr: 79
C=COC(=O)CCC#N → C=CO.N#CCC=C=O: 77
C=COC(=O)CCF → C=CO.O=C=CCF: 75
C=COC(=O)CC#N → C=CO.N#CC=C=O: 71
C=COC(=O)Cc1ccco1 → C=CO.O=C=Cc1ccco1: 72
C=COC(=O)CC(C)C → C=CO.CC(C)C=C=O: 74
C#CCC(=O)OC=C → C#CC=C=O.C=CO: 71
C=COC(=O)COC(F)(F)F → C=CO.O=C=COC(F)(F)F: 77
C=COC(=O)CCCl → C=CO.O=C=CCCl: 77
C=CCC(=O)OC=C → C=CC=C=O.C=CO: 75
C#CCCC(=O)OC=C → C#CCC=C=O.C=CO: 75
C=COC(=O)CS → C=CO.O=C=CS: 74
C=COC(=O)CN(C)C → C=CO.CN(C)C=C=O: 75
C=COC(=O)Cc1ccc(Cl)cc1 → C=CO.O=C=Cc1ccc(Cl)cc1: 75
C=COC(=O)Cc1cccs1 → C=CO.O=C=Cc1cccs1: 74